Computed reactions, easiest found (gas phase, no zero-point energy; relative to separate molecules; products apart, ions in contact; closed-shell steps only; machine-learned potential)

**CC#Cc1ccccn1.Cl**
1. CC(Cl)=C=C1C=CC=CN1; barrier 12.8 ± 0.7 kcal/mol, ΔE = 5.8 ± 0.7 kcal/mol  (addition)
2. C/C(Cl)=C\c1ccccn1; barrier 41.8 ± 0.7 kcal/mol, ΔE = -30.7 ± 0.7 kcal/mol  (addition)
3. C/C=C(/Cl)c1ccccn1; barrier 42.1 ± 0.7 kcal/mol, ΔE = -27.4 ± 0.7 kcal/mol  (addition)
4. CC#C[C@@H]1N=CC=C[C@H]1Cl; barrier 72.9 ± 0.7 kcal/mol, ΔE = 19.1 ± 0.7 kcal/mol  (addition)
**C=C/C(=C/C)N1CSN1**
1. C=C/C(=C/C)[N+](=N)C[S-]; barrier 22.9 ± 2.1 kcal/mol, ΔE = -4.9 ± 0.6 kcal/mol  (ring opening)
2. C=C/C(=C/C)[N-]C[S+]=N; barrier 28.5 ± 2.1 kcal/mol, ΔE = 7.1 ± 2.1 kcal/mol  (ring opening)
3. C=C/C(=C/C)[N+](=C)N[S-]; barrier 29.8 ± 0.6 kcal/mol, ΔE = 0.4 ± 0.6 kcal/mol  (ring opening)
4. C=CC1=NCSNC1C; barrier 32.2 ± 2.1 kcal/mol, ΔE = -50.4 ± 0.6 kcal/mol  ([1,3] shift of a group)
**C=C(C=N)C(C)CO**
1. C=C1[C@@H](C)CO[C@@H]1N; barrier 53.6 ± 0.6 kcal/mol, ΔE = -6.2 ± 0.6 kcal/mol
2. C[C@@H]1COC[C@H]1C=N; barrier 72.3 ± 0.6 kcal/mol, ΔE = -3.6 ± 0.6 kcal/mol
3. C=C(C)C(=C)C=N.O; barrier 73.4 ± 0.6 kcal/mol, ΔE = 12.2 ± 0.6 kcal/mol  (loss of water)
4. C=C(C=N)CC.C=O; barrier 94.6 ± 0.6 kcal/mol, ΔE = 20.5 ± 0.6 kcal/mol  (loss of formaldehyde)
**C=NC(C)(C)C(C)CF**
1. C=CCF.CN=C(C)C; barrier 56.6 ± 0.6 kcal/mol, ΔE = 21.4 ± 0.6 kcal/mol
2. C/C=C\F.CN=C(C)C; barrier 58.1 ± 0.7 kcal/mol, ΔE = 18.3 ± 0.6 kcal/mol
3. C/C=C/F.CN=C(C)C; barrier 59.3 ± 0.6 kcal/mol, ΔE = 19.0 ± 0.6 kcal/mol
4. C=NC(C)(C)C(=C)C.F; barrier 61.8 ± 0.7 kcal/mol, ΔE = 10.6 ± 0.6 kcal/mol  (loss of hydrogen fluoride)
5. [CH]NC(C)(C)C(C)CF; barrier 82.0 ± 0.6 kcal/mol, ΔE = 35.3 ± 0.6 kcal/mol  ([1,2] hydrogen shift)
6. C[C@@H]1[C@H](F)CNC1(C)C; barrier 93.8 ± 0.6 kcal/mol, ΔE = -17.7 ± 0.6 kcal/mol
**O=CO.c1ccncc1**
1. O=COC1C=CC=CN1; barrier 14.1 ± 0.6 kcal/mol, ΔE = 8.3 ± 0.6 kcal/mol  (addition)
2. O[C@@H]1O[C@H]2C=C[C@@H]1C=N2; barrier 47.8 ± 0.7 kcal/mol, ΔE = 29.2 ± 0.7 kcal/mol  ([4+2] cycloaddition)
3. O[C@@H]1O[C@@H]2C=C[C@H]1N=C2; barrier 50.9 ± 0.7 kcal/mol, ΔE = 31.3 ± 0.7 kcal/mol  ([4+2] cycloaddition)
4. O=COC1C=CN=CC1; barrier 51.4 ± 0.7 kcal/mol, ΔE = 17.7 ± 0.7 kcal/mol  (addition)
5. O=COC1CC=CC=N1; barrier 52.5 ± 0.6 kcal/mol, ΔE = 15.2 ± 0.6 kcal/mol  (addition)
6. O=C(O)C1C=CCN=C1; barrier 56.7 ± 0.7 kcal/mol, ΔE = 6.9 ± 0.7 kcal/mol  (addition)
7. O=COC1C=NC=CC1; barrier 57.5 ± 0.7 kcal/mol, ΔE = 19.6 ± 0.7 kcal/mol  (addition)
**CC(N)(Br)CCO**
1. CC(=[NH2+])CCO.[Br-]; barrier 20.7 ± 0.5 kcal/mol, ΔE = 4.8 ± 0.5 kcal/mol  (dissociation)
2. NC(CBr)CCO; barrier 54.1 ± 0.5 kcal/mol, ΔE = 7.3 ± 0.5 kcal/mol
3. CC(N)(CO)CBr; barrier 57.0 ± 0.5 kcal/mol, ΔE = 3.7 ± 0.5 kcal/mol
4. C=O.CC(C)(N)Br; barrier 94.0 ± 0.5 kcal/mol, ΔE = 18.8 ± 0.5 kcal/mol  (loss of formaldehyde)